Easiest reactions found, calculated (gas phase, no zero-point energy)

C=C(S)c1ccp(C)c1
  C=C(S)C1=CC=PC1C   barrier 1.67 ± 0.03 eV, energy change +0.08 ± 0.03 eV  ([1,5] shift of a group)
  C=C(S)C1=CC(C)P=C1   barrier 1.70 ± 0.03 eV, energy change +0.16 ± 0.03 eV  ([1,5] shift of a group)
  CC(=S)c1ccp(C)c1   barrier 2.28 ± 0.03 eV, energy change -0.26 ± 0.03 eV  ([1,3] hydrogen shift)
  C=C([S-])C1=C[P+](C)=CC1   barrier 2.45 ± 0.09 eV, energy change +2.14 ± 0.09 eV  ([1,4] hydrogen shift)
  C=C1SC2CP(C)C=C12   barrier 2.95 ± 0.03 eV, energy change +0.42 ± 0.03 eV
  C=C(S)C1=CCP(=C)=C1   barrier 3.37 ± 0.09 eV, energy change +1.77 ± 0.03 eV  (hydrogen shift)
  CP1C=C2[C@H]3[C@@H]1C[C@@]23S   barrier 4.76 ± 0.03 eV, energy change +2.95 ± 0.03 eV